Computed barriers and reaction energies (gas phase, electronic energies; relative to separate molecules; products apart, ions in contact; closed-shell steps only; from a machine-learned potential)

CS(=O)(C1=[CH:1]CC1)=[O:2].[FH:3] → CS(=O)(=C1CC[CH:1]1[F:3])[OH:2] (addition): broken F3–H4; formed C1–F3, O2–H4; ΔE +112 ± 3 kJ/mol   Ea = 131 ± 3 kJ/mol

CS(=O)(=O)[C:2]1=[CH:1]CC1.[FH:3] → CS(=O)(=O)[C@H:2]1CC[C@@H:1]1[F:3] (addition): broken F3–H4; formed C1–F3, C2–H4; ΔE -92 ± 3 kJ/mol   Ea = 196 ± 3 kJ/mol

CS(=O)(=O)[C:2]1=[CH:1]CC1.[FH:3] → CS(=O)(=O)[C:2]1([F:3])CC[CH2:1]1 (addition): broken F3–H4; formed C1–H4, C2–F3; ΔE -82 ± 3 kJ/mol   Ea = 208 ± 3 kJ/mol

* * *

C1=C([C:1]#[N:2])CC1.[BrH:3] → C1=C([C:1](=[NH:2])[Br:3])CC1 (addition): broken Br3–H4; formed C1–Br3, N2–H4; ΔE -30 ± 2 kJ/mol   Ea = 124 ± 2 kJ/mol

N#C[C:2]1=[CH:1]CC1.[BrH:3] → N#C[C@@H:2]1CC[C@H:1]1[Br:3] (addition): broken Br3–H4; formed C1–Br3, C2–H4; ΔE -97 ± 2 kJ/mol   Ea = 161 ± 2 kJ/mol

* * *

OC[OH+:4][BH2-:1][C:2](Cl)=[O:3] → OC[O:4][BH:1][CH:2](Cl)[OH:3] (rearrangement): broken B1–H5, O4–H6; formed C2–H5, O3–H6; ΔE -82 ± 2 kJ/mol   Ea = 70 ± 2 kJ/mol

O=C(Cl)[BH2-][OH+:1][CH2:2][OH:3] → O=C(Cl)[BH2-][OH2+:1].[CH2:2]=[O:3] (loss of formaldehyde): broken O1–C2, O3–H4; formed O1–H4; ΔE +72 ± 2 kJ/mol   Ea = 191 ± 2 kJ/mol

O=C(Cl)[BH2-][OH+:1][CH2:2]O → O=C(Cl)[BH2-][O:1][CH:2]=[OH+].[H:3][H:4] (loss of hydrogen): broken O1–H3, C2–H4; formed H3–H4; ΔE +56 ± 2 kJ/mol   Ea = 198 ± 2 kJ/mol

O=[C:2](Cl)[BH2-:1][OH+:3][CH2:4][OH:5] → O=[CH:2]Cl.[BH2:1][OH:3].[CH2:4]=[O:5] (fragmentation): broken B1–C2, O3–C4, O5–H6; formed C2–H6; ΔE +57 ± 2 kJ/mol   Ea = 217 ± 2 kJ/mol

* * *

C(=C1\CCC1=[O:2])/[CH3:1] → C(C1=C([OH:2])CC1)=[CH2:1] ([1,5] hydrogen shift): broken C1–H3; formed O2–H3; ΔE +50 ± 1 kJ/mol   Ea = 163 ± 1 kJ/mol

C/C=[C:1]1/[CH2:2][CH2:3][C:4]1=O → CC=[C:1]=[CH2:2].O=[C:4]=[CH2:3] (retro-[2+2] cycloaddition): broken C1–C4, C2–C3; ΔE +159 ± 1 kJ/mol   Ea = 264 ± 1 kJ/mol

C/C=[C:1]1/C[CH2:2][C:3]1=O → C/C=[CH:1]/C[CH:2]=[C:3]=O (rearrangement): broken C1–C3, C2–H4; formed C1–H4; ΔE +19 ± 1 kJ/mol   Ea = 325 ± 2 kJ/mol

C/C=C1/C[CH2:1]C1=[O:2] → C/C=C1/C[CH:1]=C1[OH:2] (rearrangement): broken C1–H3; formed O2–H3; ΔE +63 ± 1 kJ/mol   Ea = 346 ± 1 kJ/mol

C/[CH:1]=C1/[CH2:2][CH2:3][C:4]1=O → C[CH2:1]C([CH:2]=[CH2:3])=[C:4]=O (rearrangement): broken C2–H5, C3–C4; formed C1–H5; ΔE +7 ± 1 kJ/mol   Ea = 360 ± 2 kJ/mol

* * *

ClCC/C([OH:1])=[O+:2]/[CH3:3] → ClCCC([OH+:1][CH3:3])=[O:2] ([1,3] shift of a group): broken O2–C3; formed O1–C3; ΔE +78 ± 2 kJ/mol   Ea = 225 ± 2 kJ/mol

C/[O+]=C(\O)[CH2:1][CH2:2][Cl:3] → C/[O+]=C(\O)[CH:1]=[CH2:2].[ClH:3] (loss of hydrogen chloride): broken C1–H4, C2–Cl3; formed Cl3–H4; ΔE +51 ± 2 kJ/mol   Ea = 262 ± 2 kJ/mol

C/[O+]=[C:2](/[CH2:1]CCl)[OH:3] → C[O+]=[C:2]=[O:3].ClC[CH3:1] (fragmentation): broken C1–C2, O3–H4; formed C1–H4; ΔE +156 ± 2 kJ/mol   Ea = 338 ± 2 kJ/mol

C/[O+]=C(/[CH2:1]CCl)[OH:2] → CO/C(=[CH:1]/CCl)[OH2+:2] ([1,3] hydrogen shift): broken C1–H3; formed O2–H3; ΔE +179 ± 2 kJ/mol   Ea = 379 ± 2 kJ/mol

* * *

O=C1CN[CH:2](O[NH2:1])C(=[O:3])C1 → O=C1CN[C:2](O[NH2:1])=C([OH:3])C1 (rearrangement): broken N1–H4, C2–H5; formed N1–H5, O3–H4; ΔE +42 ± 3 kJ/mol   Ea = 242 ± 3 kJ/mol

NOC1N[CH2:1]C(=[O:2])CC1=O → NOC1N[CH:1]=C([OH:2])CC1=O ([1,3] hydrogen shift): broken C1–H3; formed O2–H3; ΔE +39 ± 3 kJ/mol   Ea = 309 ± 3 kJ/mol